Computed activation energies (gas phase, electronic energies; relative to separate molecules; closed-shell steps only)

reactant: COCCc1c[cH:1]cc[cH:2]1.C[BH:3]C
product: COCCC1=C[CH2:1]C=C[CH:2]1[B:3](C)C
bonds: broken B3-H4; formed C1-H4, C2-B3
barrier: 177 ± 4 kJ/mol

reactant: COCC[c:1]1cc[cH:2]cc1.C[BH:3]C
product: COCC[C:1]1([B:3](C)C)C=C[CH2:2]C=C1
bonds: broken B3-H4; formed C1-B3, C2-H4
barrier: 182 ± 4 kJ/mol

* * *

reactant: CC(C)=N[NH:2]BC=[CH2:1]
product: CC(C)=[N+]=[N:2]/[BH-]=C\[CH3:1]
bonds: broken N2-H3; formed C1-H3
barrier: 277 ± 3 kJ/mol

reactant: C=CBN[N:1]=C(C)[CH3:2]
product: C=CBN[NH:1]C(C)=[CH2:2]
bonds: broken C2-H3; formed N1-H3
barrier: 294 ± 2 kJ/mol

reactant: C[C:4](C)=[N:3]NB[CH:2]=[CH2:1]
product: C[C:4]1(C)[CH2:1][CH:2]2BN[N:3]21
bonds: formed C1-C4, C2-N3
barrier: 332 ± 2 kJ/mol

reactant: C=CB[NH:1]N=[C:2](C)[CH3:3]
product: C=C/[BH-]=[N:1]/[N+]#[C:2]C.[CH4:3]
bonds: broken N1-H4, C2-C3; formed C3-H4
barrier: 355 ± 2 kJ/mol

* * *

reactant: CC([CH2:3][O:2][CH2:1]C)=[O:4]
product: CC(=[CH2:3])[OH:4].C[CH:1]=[O:2]
bonds: broken C1-H5, O2-C3; formed O4-H5
barrier: 256 ± 1 kJ/mol

reactant: CCO[CH2:1]C(C)=[O:2]
product: CCO/[CH:1]=C(\C)[OH:2]
bonds: broken C1-H3; formed O2-H3
barrier: 290 ± 1 kJ/mol

reactant: CCOCC([CH3:1])=[O:2]
product: CCOCC(=[CH2:1])[OH:2]
bonds: broken C1-H3; formed O2-H3
barrier: 294 ± 1 kJ/mol

reactant: CC(=O)C[O:2][CH2:1][CH3:3]
product: CC(=O)C[OH:2].[CH2:1]=[CH2:3]
bonds: broken C1-O2, C3-H4; formed O2-H4
barrier: 306 ± 1 kJ/mol

reactant: O=[C:2](COC[CH3:1])[CH3:3]
product: O=[C:2]1COC[CH2:1]1.[CH4:3]
bonds: broken C1-H4, C2-C3; formed C1-C2, C3-H4
barrier: 391 ± 1 kJ/mol

* * *

reactant: NOC(F)[CH:1]=[O:2].O[SiH](CCl)[NH2:3]
product: NO[C@@H](F)[C@@H:1]([OH:2])[NH:3][Si@H](O)CCl
bonds: broken N3-H4; formed C1-N3, O2-H4
barrier: 148 ± 3 kJ/mol

reactant: NO[CH:1](F)[CH:2]=O.N[SiH:3](O)CCl
product: NO[CH2:1]F.N[Si:3](O)(CCl)[CH:2]=O
bonds: broken C1-C2, Si3-H4; formed C1-H4, C2-Si3
barrier: 299 ± 4 kJ/mol